Computed reactions and their energies (electronic energies, gas phase; relative to separate molecules; closed-shell steps only; from a machine-learned potential, ±0.6 kcal/mol)

C[NH2:3].N#C/[CH:1]=C\C=[O:2] → C[NH:3][CH:1](C#N)/C=C\[OH:2] (addition): broken N3–H4; formed C1–N3, O2–H4; ΔE = -14.6 kcal/mol

C[NH2:3].N#C/C=C\[CH:1]=[O:2] → C[NH:3][CH:1](/C=C\C#N)[OH:2] (addition): broken N3–H4; formed C1–N3, O2–H4; ΔE = -13.7 kcal/mol

C(/C=C\[NH2:1])#[N:2] → C(=CC=[NH:1])=[NH:2] ([1,5] hydrogen shift): broken N1–H3; formed N2–H3; ΔE = 27.1 kcal/mol

N#C/[CH:1]=C\[NH2:2] → N#C[CH2:1]C=[NH:2] ([1,3] hydrogen shift): broken N2–H3; formed C1–H3; ΔE = 6.7 kcal/mol

CC(C)/[CH:1]=[CH:2]/C#N.[CH3:3][BH2:4] → CC(C)[C@@H:1]([C@H:2](C#N)[BH2:4])[CH3:3] (two become one): broken C3–B4; formed C1–C3, C2–B4; ΔE = -19.4 kcal/mol

CN(C)/C=C/[C:1]#[N:2].O[NH2:3] → CN(C)/C=C/[C:1](=[NH:2])[NH:3]O (addition): broken N3–H4; formed C1–N3, N2–H4; ΔE = -11.8 kcal/mol

CN(C)/[CH:1]=C/C#[N:2].O[NH2:3] → CN(C)[CH:1](C=C=[NH:2])[NH:3]O (addition): broken N3–H4; formed C1–N3, N2–H4; ΔE = 13.2 kcal/mol